Computed reactions and their energies (gas phase, electronic energies; products apart; ±1.8 kJ/mol)

C/N=C/CNC

| product | reaction energy (kJ/mol) | kind |
|---|---|---|
| C=CNC.C=N | 75 |  |
| CN/C=C/NC | 10 | [1,3] hydrogen shift |
| C=CN=C.CN | 78 | loss of methylamine |